Lowest calculated barriers found (gas phase, electronic energies; relative to the pair in contact; products in contact; closed-shell steps only; machine-learned potential)

reaction, barrier, reaction energy (kJ/mol)
O.[CH-]=C=CC(C)C >> CC(C)C=C=C[O-].[H][H]  333 ± 2  34 ± 1
C=[N+]([O-])[O-].NC1CO1 >> NC([O-])CC[N+](=O)[O-]  86 ± 2  -97 ± 2
C=[N+]([O-])[O-].NC1CO1 >> C[N+](=O)[O-].N=CC[O-]  93 ± 2  24 ± 2
C=[N+]([O-])[O-].NC1CO1 >> C=[N+]([O-])OCC(N)[O-]  94 ± 2  16 ± 2
C=[N+]([O-])[O-].NC1CO1 >> NC(C[O-])C[N+](=O)[O-]  111 ± 2  -52 ± 2
C=[N+]([O-])[O-].NC1CO1 >> C=CN.C=O.O=N[O-]  165 ± 3  -78 ± 3
C=[N+]([O-])[O-].NC1CO1 >> C=CN.O=[N+]([O-])C[O-]  197 ± 3  -92 ± 2
C=[N+]([O-])[O-].OCc1ccco1 >> C[N+](=O)[O-].[O-]Cc1ccco1  33 ± 3  31 ± 3
C=[N+]([O-])[O-].OCc1ccco1 >> C[N+](=O)[O-].OCc1[c-]cco1  130 ± 3  116 ± 3
C=[N+]([O-])[O-].OCc1ccco1 >> CON=O.[O-]Cc1ccco1  301 ± 4  79 ± 3
C=C[O-].ClC1CS1 >> C=COCC([S-])Cl  34 ± 2  -87 ± 2
C=C[O-].ClC1CS1 >> C=COC(Cl)C[S-]  62 ± 2  -68 ± 2
C=C[O-].ClC1CS1 >> C=CCl.C=CO[S-]  95 ± 2  57 ± 2
C=C[O-].ClC1CS1 >> C=COC1CS1.[Cl-]  106 ± 2  -103 ± 2
C1CC1C1CS1.C=C[O-] >> C=COCC([S-])C1CC1  42 ± 3  -46 ± 3
C1CC1C1CS1.C=C[O-] >> C=COC(C[S-])C1CC1  53 ± 3  -46 ± 3
C1CC1C1CS1.C=C[O-] >> C=C([S-])C1CC1.C=CO  156 ± 3  -79 ± 3
C1CC1C1CS1.C=C[O-] >> C=COCC/C=C/C[S-]  223 ± 9  -60 ± 3
C=C[O-].CC(=O)OC1CS1 >> C=COCC([S-])OC(C)=O  37 ± 3  -81 ± 3
C=C[O-].CC(=O)OC1CS1 >> C=C([O-])OC1CS1.C=CO  43 ± 3  21 ± 3
C=C[O-].CC(=O)OC1CS1 >> C=COC(C)=O.C=CO[S-]  95 ± 3  56 ± 3
C=C[O-].CC(=O)OC1CS1 >> C=COSC=C.CC(=O)[O-]  113 ± 3  5 ± 3
C=C[O-].CC(=O)OC1CS1 >> C=COC(C[S-])OC(C)=O  139 ± 3  -77 ± 3
C=C[O-].CP(C)C1CS1 >> CP(C)C([S-])CCC=O  45 ± 3  -137 ± 3
C=C[O-].CP(C)C1CS1 >> C=COCC([S-])P(C)C  45 ± 3  -54 ± 3
C=C[O-].CP(C)C1CS1 >> C=COC(C[S-])P(C)C  56 ± 3  -31 ± 3
C=C[O-].CP(C)C1CS1 >> C=CO.CP(C)/C=C\[S-]  179 ± 9  -57 ± 3
C=C[O-].CS(=O)C1CS1 >> C=COCC([S-])S(C)=O  57 ± 3  -72 ± 3
C=C[O-].CS(=O)C1CS1 >> C=COC(C[S-])S(C)=O  76 ± 3  -42 ± 3
C=C[O-].CS(=O)C1CS1 >> C=COC(S[CH2-])S(C)=O  229 ± 3  137 ± 3
C=C[O-].CS(=O)C1CS1 >> C=COC1CS1.CS[O-]  262 ± 3  68 ± 3